Calculated reactions and barriers (gas phase, electronic energies; relative to separate molecules; products apart, ions in contact; machine-learned potential)

C[C@@]12C[N:3]1[C@:1]2(C)[OH:2] → CC1([C:1](C)=[O:2])C[NH:3]1 (rearrangement): broken C1–N3, O2–H4; formed N3–H4; activation energy 33.8 ± 0.5 kcal/mol; ΔE = -24.8 ± 0.5 kcal/mol

C[C@:1]1(O)[N:2]2[CH2:3][C@@:4]12C → C/[C:1](O)=[N:2]\[C:4](C)=[CH2:3] (rearrangement): broken C1–C4, N2–C3; activation energy 35.5 ± 0.5 kcal/mol; ΔE = -36.5 ± 0.5 kcal/mol

C[C@:1]1(O)[N:2]2[CH2:3][C@@:4]12C → C/[C:1](O)=[C:4](\C)[N:2]=[CH2:3] (rearrangement): broken C1–N2, C3–C4; activation energy 40.9 ± 0.5 kcal/mol; ΔE = -27.5 ± 0.5 kcal/mol

C[C@]1(O)[N:1]2C[C@@:2]12[CH3:3] → CC1(O)[NH:1]C[C:2]1=[CH2:3] (rearrangement): broken N1–C2, C3–H4; formed N1–H4; activation energy 68.0 ± 0.5 kcal/mol; ΔE = -14.0 ± 0.5 kcal/mol


S=C[C:1]1([Cl:2])NC[CH2:3]1 → S=C[C:1]1=[CH:3]CN1.[ClH:2] (loss of hydrogen chloride): broken C1–Cl2, C3–H4; formed Cl2–H4; activation energy 31.0 ± 0.5 kcal/mol; ΔE = 20.1 ± 0.5 kcal/mol


O=C1C[CH:4]=C([O:3][CH2:2][CH3:1])O1 → O=C1C[CH2:4]C(=[O:3])O1.[CH2:1]=[CH2:2] (loss of ethylene): broken C1–H5, C2–O3; formed C4–H5; activation energy 41.0 ± 0.4 kcal/mol; ΔE = -2.4 ± 0.4 kcal/mol

CCOC1=C[CH2:1][C:2](=O)[O:3]1 → CCOC(/C=[CH:1]\[CH:2]=O)=[O:3] (rearrangement): broken C1–H4, C2–O3; formed C2–H4; activation energy 54.9 ± 0.4 kcal/mol; ΔE = 3.9 ± 0.4 kcal/mol

CCOC1=[CH:1][CH2:2][C:3](=O)[O:4]1 → CCOC([CH2:1][CH:2]=[C:3]=O)=[O:4] (rearrangement): broken C2–H5, C3–O4; formed C1–H5; activation energy 58.7 ± 0.4 kcal/mol; ΔE = 3.1 ± 0.4 kcal/mol

CCOC1=C[CH2:1]C(=[O:2])O1 → CCOc1c[cH:1]c([OH:2])o1 ([1,3] hydrogen shift): broken C1–H3; formed O2–H3; activation energy 79.2 ± 0.4 kcal/mol; ΔE = 15.4 ± 0.4 kcal/mol


C/C(=[CH:1]/C)[S:2][CH:3](Cl)[CH2:4]C → C/[CH:4]=[CH:3]\Cl.CC([CH2:1]C)=[S:2] (fragmentation): broken S2–C3, C4–H5; formed C1–H5; activation energy 50.4 ± 0.6 kcal/mol; ΔE = 19.6 ± 0.6 kcal/mol


C1O[CH:3]=[C:4]2OC12.C=CNC(=[O:1])[OH:2] → C=CNC([O:1][C@@:4]12O[C@@H]1CO[CH2:3]2)=[O:2] (addition): broken O2–H5; formed O1–C4, H5–C3; activation energy 15.1 ± 0.8 kcal/mol; ΔE = -68.9 ± 0.8 kcal/mol


CC[C:2](Cl)([OH:3])[Br:4].CC[N:1]1N=C1C → CC[C:2](Cl)=[O:3].CC[NH+:1]1N=C1C.[Br-:4] (loss of bromide): broken C2–Br4, O3–H5; formed N1–H5; activation energy -1.9 ± 0.8 kcal/mol; ΔE = -20.6 ± 0.9 kcal/mol